Isomers, calculated energies in kcal/mol (gas phase, electronic energies; best shapes found; ±0.5 kcal/mol)

CC1=NC=CNC1  0.0
C=C1CNC=CN1  6.3
CC1=[NH+][CH-]C=NC1  19.4
[CH-]1[NH+]=C2CNC1C2  64.0